Loss of acetaldehyde, calculated barrier and reaction energy (gas phase, no zero-point energy; products apart; closed-shell steps only; machine-learned potential)

(barrier, reaction energy; kJ/mol)
- C=COC(C)(C)CO → CC(C)=CO.CC=O: 198 ± 1, 17 ± 1
- C=C=C(C)C(C)O → CC#CC.CC=O: 174 ± 1, 48 ± 1
- C=NC(C)(O)OCC → C/N=C(\C)O.CC=O: 171 ± 2, 4 ± 2
- C=COC(=O)CC=S → CC=O.O=C=CC=S: 227 ± 2, 74 ± 2
- C=C=C(C)C(C)O → C=C=CC.CC=O: 313 ± 1, 65 ± 1
- CC(S)OCC=N → CC=O.N=CCS: 308 ± 2, 23 ± 2
- C=COC(C)(C)CO → C=C(C)CO.CC=O: 177 ± 1, 36 ± 1
- CCCC(C)(N)C(C)=O → C=C(N)CCC.CC=O: 352 ± 3, 105 ± 3
- CC(C)[C@@H](C)[C@H](C)O → CC=O.CCC(C)C: 375 ± 1, 53 ± 1
- CNC(C)O[SiH3] → CC=O.CN[SiH3]: 151 ± 2, 103 ± 2
- COC(C)NCSC → CC=O.CNCSC: 304 ± 2, 32 ± 2
- C[C@H]([C@H](C)Cl)[C@@H](C)O → CC=O.CCC(C)Cl: 386 ± 2, 56 ± 2